Addition, calculated reaction energy and barrier (gas phase, no zero-point energy; relative to separate molecules; closed-shell steps only; machine-learned potential, ±0.8 kcal/mol)

reaction energy, barrier in kcal/mol
CCO/C=C/S.CN(C)SC#N → CCOC(C=S)C(=N)SN(C)C: -9, 28
C=CC(C)N=O.OC(=S)CCS → C=CC(C)NOSC(=O)CCS: -10, 19
C=C=C(F)CO.FC1CC(Cl)=N1 → C=C[C@](F)(CO)[C@]1(Cl)CC(F)=N1: -46, 46
CC(=N)CN=O.SC/C=C1/CO1 → C/C(=C\N=O)NC1(CCS)CO1: -39, 36
NC1=NCS1.O=C1C=CSC1 → N[C@]1([C@@H]2CC(=O)CS2)N=CS1: -15, 42
C=C=CC1CS1.Oc1nnc(O)[nH]1 → C=C(CC1CS1)n1c(O)nnc1O: -33, 61